Computed activation energies (electronic energies, gas phase; relative to separate molecules; closed-shell steps only; from a machine-learned potential)

Start: C=NCOCC.NC1CSN1
* CCOCNCNC1CSN1, barrier 39 ± 1 kcal/mol

* * *

Start: C=C1CC(=C)OON1
* C=C([O-])CC(=C)[NH+]=O, barrier 1 ± 1 kcal/mol

* * *

Start: C=NC(C=N)S/C=C\O
* N=C/C=N/CC(O)C=S, barrier 21 ± 1 kcal/mol
* N=C[C@H]1NC[C@H](C=O)S1, barrier 21 ± 1 kcal/mol
* C=N/C=C\NC(O)C=S, barrier 24 ± 1 kcal/mol
* N=C/C=N\CC(O)C=S, barrier 26 ± 1 kcal/mol
* N=CC1NCOC=CS1, barrier 33 ± 1 kcal/mol
* C=N/C=C\N.OC=C=S, barrier 53 ± 1 kcal/mol

* * *

Start: CC[Si@H](OC)[C@H](C)C=O
* C/C=C\O[SiH](CC)OC, barrier 33 ± 1 kcal/mol
* CC[SiH](OC)/C(C)=C\O, barrier 62 ± 1 kcal/mol
* C/C=[Si](\CC)OC.C=O, barrier 63 ± 1 kcal/mol
* C=C[SiH](CC)OC.C=O, barrier 80 ± 1 kcal/mol
* C=O.CC[SiH2]C(C)C=O, barrier 80 ± 1 kcal/mol
* CO[Si@H]1CC[C@@H](O)[C@H]1C, barrier 84 ± 1 kcal/mol

* * *

Start: C=C(O)C(N)(N)N
* C=C(O)C(=N)N.N, barrier 59 ± 1 kcal/mol
* CC(=O)C(N)(N)N, barrier 61 ± 1 kcal/mol
* CC(=O)C(=N)N.N, barrier 62 ± 1 kcal/mol
* C#CC(N)(N)N.O, barrier 84 ± 1 kcal/mol

* * *

Start: C/N=C1/[C@H](C)C[Si@H]1C
* C=CC.CN=C=[SiH]C, barrier 67 ± 1 kcal/mol

* * *

Start: CCS/N=N/C(C)=C1/CN1
* CCSN/N=C(/C)C1=NC1, barrier 22 ± 1 kcal/mol
* CCSN1N=C(C)C12CN2, barrier 33 ± 1 kcal/mol
* CCS[N-]/N=C(\C)C1=C[NH2+]1, barrier 61 ± 1 kcal/mol
* CCS/N=N/[C@]1(C)[C@H]2CN21, barrier 64 ± 2 kcal/mol

* * *

Start: C[C@H]1C[C@@]1(N)F.SC1CC=CC1
* C[C@H]1C[C@]1(F)N[C@H]1CC[C@H](S)C1, barrier 59 ± 1 kcal/mol